Lowest calculated barriers found (gas phase, no zero-point energy; products apart; from a machine-learned potential, ±0.4 kcal/mol)

# CC(=O)C1=C(C)CCC1
→ C=C1CCC/C1=C(\C)O: energy change 11.8 kcal/mol, barrier 33.7 kcal/mol  ([1,5] hydrogen shift)
→ CC1=CCC/C1=C(/C)O: energy change 9.3 kcal/mol, barrier 84.2 kcal/mol  ([1,5] hydrogen shift)
→ C.C=C1CCCC1=C=O: energy change 29.1 kcal/mol, barrier 84.5 kcal/mol  (loss of methane)